Isomers, calculated energies in kJ/mol (gas phase, electronic energies; best shapes found; ±3 kJ/mol)

CC(=O)CCO[SiH2]S(C)(=O)=O < C/C(O)=C/CO[SiH2]S(C)(=O)=O < C=C(O)CCO[SiH2]S(C)(=O)=O < CC(=O)CCO[SiH]=S(C)(=O)O < C=S(=O)(O)[SiH2]OCCC(C)=O
0, 18, 34, 137, 163